Loss of acetone: 6 computed examples (electronic energies, gas phase; products apart; closed-shell steps only; ±3 kJ/mol)

(reaction energy, barrier; kJ/mol)
- CC(=O)CC(=O)NCCCO → CC(C)=O.O=C=NCCCO: 79, 351
- CC(=O)CC(=O)NCP(C)C → CC(C)=O.CP(C)CN=C=O: 79, 353
- CNC(=O)CC(C)=O → CC(C)=O.CN=C=O: 78, 356
- CC(=O)CCNC(=O)CC(C)=O → CC(=O)CCN=C=O.CC(C)=O: 82, 374
- CC(=O)CCNC(C)=O → C=NC(C)=O.CC(C)=O: 146, 438
- CC(=O)CC1NC(=O)NC1=O → CC(C)=O.O=C1C=NC(=O)N1: 153, 453